Calculated reactions and barriers (gas phase, electronic energies; relative to separate molecules; products apart, ions in contact; from a machine-learned potential, ±4 kJ/mol)

reactant: [N+](#[CH:3])[O-:4].c1coc(CN=[C:1]=[O:2])c1
product: c1coc(C/N=[c:1]2/[o:2][cH:3]n[o:4]2)c1
bonds: formed C1-O4, O2-C3
barrier: 116 kJ/mol
reaction energy: -104 kJ/mol

reactant: O=C=NCc1ccco1.[N+](#[CH:1])[O-:2]
product: O=C=NCc1ccco1.[N+](#[C-:1])[OH:2]
bonds: broken C1-H3; formed O2-H3
barrier: 181 kJ/mol
reaction energy: 61 kJ/mol

---

reactant: N#CC([O:5][N:4]=C=[C:3]=N[O:2][F:1])=[CH2:6]
product: N#CC(=[O:5])[CH2:6][C:3](C#[N:4])=[N+]=[O:2].[F-:1]
bonds: broken F1-O2, N4-O5; formed C3-C6
barrier: 30 kJ/mol
reaction energy: -366 kJ/mol